Computed reactions, easiest found (electronic energies, gas phase; reactants and products apart)

{"reactant": "NC#CC(=O)S.O/C=C\\P", "reactions_kcal_mol": [{"product": "N/C=C(\\C(=O)S)C(O)C=P", "reaction_energy": -44.6, "barrier": 27.3, "error": 0.7, "type": "addition"}, {"product": "NC(=C=C(O)S)O/C=C\\P", "reaction_energy": -0.3, "barrier": 28.6, "error": 0.7, "type": "addition"}, {"product": "N=C=C(C(=O)S)C(O)CP", "reaction_energy": -36.3, "barrier": 30.2, "error": 0.7, "type": "addition"}, {"product": "N/C=C(\\C(=O)S)C(P)C=O", "reaction_energy": -54.4, "barrier": 31.1, "error": 0.7, "type": "addition"}]}

* * *

{"reactant": "CC#CCSC.CNC1=C(F)C1", "reactions_kcal_mol": [{"product": "C=C=C(CSC)[C@@]1(NC)C[C@@H]1F", "reaction_energy": -49.9, "barrier": 23.9, "error": 0.8, "type": "addition"}, {"product": "CN[C@@]1(C(C)=C=CSC)C[C@H]1F", "reaction_energy": -51.0, "barrier": 26.5, "error": 0.8, "type": "addition"}]}

* * *

{"reactant": "C/N=C/OP.CPC1=C2[CH-][NH+]21", "reactions_kcal_mol": [{"product": "CPC1(C/N=C/OP)[C-]2C[NH+]21", "reaction_energy": -54.2, "barrier": 25.5, "error": 0.9, "type": "addition"}]}

* * *

{"reactant": "C=C(N)O[C@@](O)(F)[C@H]([SiH3])CO", "reactions_kcal_mol": [{"product": "CC(N)=O.O=C(F)C([SiH3])CO", "reaction_energy": -18.6, "barrier": 15.2, "error": 0.8}, {"product": "C=C(N)OC(=O)C([SiH3])CO.F", "reaction_energy": -0.7, "barrier": 39.1, "error": 0.8, "type": "loss of hydrogen fluoride"}, {"product": "C=C(N)O.O=C(F)C([SiH3])CO", "reaction_energy": 5.1, "barrier": 48.0, "error": 0.8}, {"product": "CC(=N)O[C@@](O)(F)[C@H]([SiH3])CO", "reaction_energy": -8.6, "barrier": 63.5, "error": 0.8, "type": "[1,3] hydrogen shift"}, {"product": "C=C=N.OCC([SiH3])C(O)(O)F", "reaction_energy": 22.7, "barrier": 64.1, "error": 0.8}, {"product": "N[C@@H]1COC[C@@H]([SiH3])[C@](O)(F)O1", "reaction_energy": -4.8, "barrier": 73.7, "error": 0.8}]}

* * *

{"reactant": "CC(=O)C1(O)CC1(C)C", "reactions_kcal_mol": [{"product": "C=C(C)C/C(O)=C(/C)O", "reaction_energy": 5.9, "barrier": 34.1, "error": 0.4}, {"product": "CC(C)=C/C(O)=C(/C)O", "reaction_energy": 1.8, "barrier": 64.1, "error": 0.4}, {"product": "C=C(O)C1(O)CC1(C)C", "reaction_energy": 11.8, "barrier": 68.6, "error": 0.4, "type": "[1,3] hydrogen shift"}, {"product": "CC(=O)C(=O)C(C)(C)C", "reaction_energy": -15.4, "barrier": 70.6, "error": 0.4}, {"product": "CC1(C)CC1=O.CC=O", "reaction_energy": 32.8, "barrier": 101.7, "error": 0.4, "type": "loss of acetaldehyde"}]}

* * *

{"reactant": "C=C(C(=N)C=O)C1(N)CC1", "reactions_kcal_mol": [{"product": "C=C1C(=N)C(O)NC12CC2", "reaction_energy": -6.4, "barrier": 36.8, "error": 0.8}, {"product": "CC1(C(=N)C=O)NC12CC2", "reaction_energy": 15.6, "barrier": 78.6, "error": 0.7}, {"product": "C=C(C=N)C1(NC=O)CC1", "reaction_energy": -15.6, "barrier": 81.8, "error": 0.7}]}